Calculated reactions, lowest barriers found (electronic energies, gas phase; products apart; from a machine-learned potential)

C=CCS/C=C/S(C)=O
→ C=CCS/C=C/[S+]([CH2-])O: Ea = 50.9 ± 0.6 kcal/mol, reaction energy 31.3 ± 0.6 kcal/mol
→ C=CCSC1[CH-][S+](C)O1: Ea = 60.2 ± 0.6 kcal/mol, reaction energy 55.1 ± 0.7 kcal/mol
→ C=CC1SC1[CH-][S+](C)O: Ea = 61.5 ± 0.7 kcal/mol, reaction energy 20.2 ± 0.6 kcal/mol
→ CS(=O)C1CC=CSC1: Ea = 63.2 ± 0.6 kcal/mol, reaction energy -24.0 ± 0.6 kcal/mol
→ CC1CSC=[C-][S+](C)O1: Ea = 93.5 ± 0.7 kcal/mol, reaction energy 22.5 ± 0.7 kcal/mol

C=CC(Br)S/C=C/[Si](C)(C)C
→ C[Si](C)(C)C(C=S)C/C=C\Br: Ea = 32.9 ± 0.8 kcal/mol, reaction energy -4.4 ± 0.8 kcal/mol
→ C[Si](C)(C)C(C=S)C/C=C/Br: Ea = 34.0 ± 0.8 kcal/mol, reaction energy -3.0 ± 0.8 kcal/mol
→ C/C=C/Br.C[Si](C)(C)C=C=S: Ea = 47.2 ± 0.8 kcal/mol, reaction energy 14.2 ± 0.8 kcal/mol
→ C=CC(=S)Br.C=C[Si](C)(C)C: Ea = 72.2 ± 2.1 kcal/mol, reaction energy 18.8 ± 0.8 kcal/mol
→ C[Si](C)(C)C[C@@H]1C=C[C@H](Br)S1: Ea = 91.5 ± 0.8 kcal/mol, reaction energy -21.0 ± 0.8 kcal/mol

C=CC(S/C=C/c1cccs1)C(=C)C
→ C=C/C=C(/C)CC(C=S)c1cccs1: Ea = 24.1 ± 1.0 kcal/mol, reaction energy -3.0 ± 1.0 kcal/mol
→ C=C/C=C(\C)CC(C=S)c1cccs1: Ea = 25.2 ± 1.0 kcal/mol, reaction energy -2.5 ± 1.0 kcal/mol

C=CCS/C=C/CF
→ C=CCC(C=S)CF: Ea = 24.9 ± 0.6 kcal/mol, reaction energy -0.8 ± 0.6 kcal/mol
→ C=CC.FCC=C=S: Ea = 46.4 ± 0.6 kcal/mol, reaction energy 22.4 ± 0.6 kcal/mol
→ C=C=CSCC=C.F: Ea = 77.0 ± 0.6 kcal/mol, reaction energy 23.6 ± 0.6 kcal/mol

C=CC(S/C=C/F)C1CC1
→ FC(C=S)C/C=C/C1CC1: Ea = 28.8 ± 0.7 kcal/mol, reaction energy -4.7 ± 0.7 kcal/mol
→ C/C=C/C1CC1.FC=C=S: Ea = 47.1 ± 0.7 kcal/mol, reaction energy 30.2 ± 0.7 kcal/mol
→ F/C=C/S[C@@H]1CC[C@H]2C[C@H]21: Ea = 102.4 ± 0.7 kcal/mol, reaction energy -19.9 ± 0.7 kcal/mol

C=CC(COC)S/C=C/c1ccc(C#N)cc1
→ COC/C=C/CC(C=S)c1ccc(C#N)cc1: Ea = 25.8 ± 1.2 kcal/mol, reaction energy 1.0 ± 1.2 kcal/mol